Easiest reactions found, calculated (gas phase, electronic energies; relative to separate molecules; products apart, ions in contact; closed-shell steps only)

reaction, barrier, reaction energy (kJ/mol)
CSCC=C=O.NO>>CSC/C=C(/O)ON  148 ± 2  -60 ± 2
CSCC=C=O.NO>>CSCCC(=O)ON  159 ± 2  -163 ± 2
CC[C@@]1(C)OCC[C@@H]1Cl>>CCC1(C)C=CCO1.Cl  235 ± 3  72 ± 3
CC[C@@]1(C)OCC[C@@H]1Cl>>C/C=C(/C)C(Cl)CCO  291 ± 3  43 ± 3
CC[C@@]1(C)OCC[C@@H]1Cl>>CC[C@]1(C)C[C@@H](Cl)CO1  295 ± 3  -3 ± 3
CC[C@@]1(C)OCC[C@@H]1Cl>>CCC1(C)C=CC[OH+]1.[Cl-]  333 ± 3  244 ± 3
CC[C@@]1(C)OCC[C@@H]1Cl>>C=C[C@H](Cl)[C@](C)(O)CC  358 ± 3  33 ± 3
CC[C@@]1(C)OCC[C@@H]1Cl>>CC[C@H](C)[C@@H](Cl)CC=O  370 ± 9  3 ± 3
CC[C@@]1(C)OCC[C@@H]1Cl>>C=C.CCC(Cl)C(C)=O  413 ± 3  92 ± 3
CC(=C=O)S(C)(=O)=O.[SiH4]>>CC(C=O)=S(C)(=O)O[SiH3]  76 ± 3  -73 ± 3
CCC=C=O.NO>>CC/C=C(\[O-])[NH2+]O  16 ± 2  -15 ± 2
CCC=C=O.NO>>CCCC(=O)[NH2+][O-]  64 ± 2  -27 ± 2
CCC=C=O.NO>>CC/C=C(\O)ON  132 ± 2  -62 ± 2
CCC=C=O.NO>>CCCC(=O)ON  159 ± 2  -169 ± 2
BC.O=C=CCCl>>CBO/C=C/CCl  23 ± 2  -246 ± 2
BC.O=C=CCCl>>CBO/C=C\CCl  25 ± 2  -248 ± 2
BC.O=C=CCCl>>CBC(=O)CCCl  160 ± 2  -147 ± 2
BC.O=C=CCCl>>BCC(=O)CCCl  238 ± 2  -124 ± 2
CC(=O)C(=C=O)CN(C)C>>C=[N+](C)C/C(C=O)=C(/C)[O-]  148 ± 3  54 ± 3
CC(=O)C(=C=O)CN(C)C>>C=[N+](C)C/C(C=O)=C(\C)[O-]  187 ± 3  164 ± 3
CC(=O)C(=C=O)CN(C)C>>CC(=O)C1CN(C)CC1=O  310 ± 3  -66 ± 3
CC(=O)C(=C=O)CN(C)C>>C/C(O)=C1\CN(C)CC1=O  330 ± 3  -71 ± 3
CC(=O)C(=C=O)CN(C)C>>C=C=O.CN(C)CC=C=O  336 ± 3  151 ± 3
C=C(C)C(C)=C=O.C=CO>>C=C(C)/C(C)=C(/O)CC=O  62 ± 2  -100 ± 2
C=C(C)C(C)=C=O.C=CO>>C=C(C)C(C)C(=O)CC=O  109 ± 2  -131 ± 2
C=C(C)C(C)=C=O.C=CO>>CC(=C=O)C(C)CCC=O  143 ± 2  -106 ± 2
C#CC(=C=O)CCC(C)=O>>CC12C=C=C(CC1)C(=O)O2  190 ± 2  61 ± 2
C#CC(=C=O)CCC(C)=O>>C#CC1=CCC(C)(O)C1=O  273 ± 9  -56 ± 2
C#CC(=C=O)CCC(C)=O>>C#CC(=C=O)CCC(=C)O  298 ± 2  52 ± 2